Loss of bromide, calculated (electronic energies, gas phase; relative to separate molecules; products in contact; closed-shell steps only; ±3 kJ/mol)

(barrier, reaction energy; kJ/mol)
O=S([O-])CBr | O=S1CO1.[Br-] | 79 | 31
C=C(CC)C/C(Br)=C/N | C=C(/C=C\C=[NH2+])CC.[Br-] | 299 | 30
N=C(CBr)[C@@H](O)N[C@H](O)C[SiH3] | C=C(N)C(O)/[NH+]=C(\O)C[SiH3].[Br-] | 192 | -47
NOC1=CN1.O/C=N/C(O)Br | NOC1=[NH+]C1.O=C/N=C/O.[Br-] | -36 | -179
CC1=C(O)C(C)(Br)N1C | C=C1C(O)=C(C)[NH+]1C.[Br-] | 315 | 31